Computed reactions and their energies (electronic energies, gas phase; relative to separate molecules; products apart, ions in contact; closed-shell steps only; from a machine-learned potential)

ClC[CH2:1][CH2:2][O:3]C=[O:4] → C(=[O:3])[OH:4].ClC[CH:1]=[CH2:2] (loss of formic acid): broken C1–H5, C2–O3; formed O4–H5; energy change 16.9 ± 0.5 kcal/mol

O=COC[CH2:1][CH2:2][Cl:3] → O=COC[CH:1]=[CH2:2].[ClH:3] (loss of hydrogen chloride): broken C1–H4, C2–Cl3; formed Cl3–H4; energy change 20.4 ± 0.5 kcal/mol

O=[CH:2][O:1]CCCCl → ClCCC[OH:1].[O+]#[C-:2] (loss of carbon monoxide): broken O1–C2, C2–H3; formed O1–H3; energy change 12.4 ± 0.5 kcal/mol

O=[CH:3][O:2][CH2:1]CCCl → ClCC[CH3:1].O=[C:3]=[O:2] (loss of carbon dioxide): broken C1–O2, C3–H4; formed C1–H4; energy change -19.4 ± 0.5 kcal/mol

Cl[CH2:3]CCO[CH:1]=[O:2] → Cl[C@H:3]1CCO[C@@H:1]1[OH:2] (rearrangement): broken C3–H4; formed C1–C3, O2–H4; energy change 5.0 ± 0.5 kcal/mol

O=[CH:2][O:1]CC[CH2:3]Cl → O=[CH:2][CH:3](Cl)CC[OH:1] (rearrangement): broken O1–C2, C3–H4; formed O1–H4, C2–C3; energy change 14.2 ± 0.5 kcal/mol

---

CC1=[C-][O+:1]=[P:2]C1.C[C@]12CS[C@H:3]1[NH:4]2 → CC(=C=[O:1])C[P:2]1[C@@H:3]2SC[C@]2(C)[NH:4]1 (two become one): broken O1–P2, C3–N4; formed P2–C3, P2–N4; energy change -85.4 ± 2.2 kcal/mol

---

C#CC(=[S:1])[CH:2](C)[N:3](CF)[CH3:4] → C#C/C([SH:1])=[CH:2]\C.FC[N:3]=[CH2:4] (fragmentation): broken C2–N3, C4–H5; formed S1–H5; energy change 16.2 ± 0.7 kcal/mol

---

CC([CH:3](C)O[C:1](C)=[O:2])=[O:4] → CC1=[C:3](C)O[C:1](C)([OH:2])[O:4]1 (rearrangement): broken C3–H5; formed C1–O4, O2–H5; energy change 14.1 ± 0.4 kcal/mol

CC(=O)[CH:3]([O:2]C(C)=[O:1])[CH3:4] → CC(=O)[CH:3]=[CH2:4].CC([OH:1])=[O:2] (loss of acetic acid): broken O2–C3, C4–H5; formed O1–H5; energy change 15.9 ± 0.4 kcal/mol

CC(OC([CH3:1])=[O:2])[C:3](C)=[O:4] → C[C@@H]1OC(=[CH2:1])[O:2][C@:3]1(C)[OH:4] (rearrangement): broken C1–H5; formed O2–C3, O4–H5; energy change 19.5 ± 0.4 kcal/mol

CC(O[C:1](C)=[O:2])C([CH3:3])=[O:4] → C[C@@H]1O[C@@:1](C)([OH:2])[O:4]C1=[CH2:3] (rearrangement): broken C3–H5; formed C1–O4, O2–H5; energy change 17.4 ± 0.4 kcal/mol

CC(=O)OC(C)C([CH3:1])=[O:2] → CC(=O)OC(C)C(=[CH2:1])[OH:2] ([1,3] hydrogen shift): broken C1–H3; formed O2–H3; energy change 10.0 ± 0.4 kcal/mol

CC(=O)O[CH:1](C)C(C)=[O:2] → CC(=O)O/[C:1](C)=C(\C)[OH:2] ([1,3] hydrogen shift): broken C1–H3; formed O2–H3; energy change 13.2 ± 0.4 kcal/mol

---

CC[CH:1]1N/[C:2]1=C(/C)SC → CC/[CH:1]=[NH+]/[C-:2]=C(\C)SC (ring opening): broken C1–C2; energy change 27.7 ± 0.6 kcal/mol

CC[CH:1]1[NH:2]/[C:3]1=C(/C)SC → CC[CH2:1][N:2]=[C:3]=C(C)SC (rearrangement): broken C1–C3, N2–H4; formed C1–H4; energy change -11.1 ± 0.6 kcal/mol

---

O=[C:2](CC=[OH+:1])[OH:3] → [O+]#[C:2]CC=[O:1].[OH2:3] (loss of water): broken O1–H4, C2–O3; formed O3–H4; energy change 13.7 ± 0.2 kcal/mol

O=[C:2]([CH2:1]C=[OH+])[OH:3] → [O+]#[C:2]/[CH:1]=C/O.[OH2:3] (loss of water): broken C1–H4, C2–O3; formed O3–H4; energy change 2.8 ± 0.3 kcal/mol